Calculated reactions (gas phase, no zero-point energy; closed-shell steps only; ±0.02 eV)

C[CH:1]1CC[CH:2]=N[CH2:3][CH2:4]1>>C[C:1](CC[CH2:2]N=[CH2:3])=[CH2:4]
broken C1–H5, C3–C4; formed C2–H5
ΔE = +0.84 eV, activation energy 2.93 eV

C[CH:1]1CC[N:4]=C[CH2:3][CH2:2]1>>C[C:1](CC[NH:4]C=[CH2:3])=[CH2:2]
broken C1–H5, C2–C3; formed N4–H5
ΔE = +0.81 eV, activation energy 3.22 eV

CC1CC[CH:1]=[N:2]CC1>>CC1CC[C:1][NH:2]CC1
broken C1–H3; formed N2–H3
ΔE = +1.51 eV, activation energy 3.46 eV

CC1CCN=[CH:2][CH2:1]C1>>CC(CC[N+]#[C-:2])C[CH3:1]
broken C1–C2, C2–H3; formed C1–H3
ΔE = +0.60 eV, activation energy 3.83 eV